Isomers by computed energy, kcal/mol (gas phase, no zero-point energy; best shapes found; machine-learned potential, ±0.5 kcal/mol)

CC1=N[C@@H]2S[C@]2(C)C1 < CC1=CN=C(CS)C1 < C=C1C[C@@]2(C)S[C@H]2N1 < C=C1CC(C)(S)C=N1 < CC1=N[C@@H]2C[C@]2(S)C1 < C=C(C)/N=C\C(C)=S < C=C(S)/C=N\C(=C)C
0, 3, 5, 6, 12, 25, 28

CCC12CP1C2 < CC=C1CPC1 < C=PC(=C)CC < CCC1(C)C=P1
0, 1, 3, 13

C=CN/C(C=O)=N/CF < C=C1N/C(=N/CF)C1O < C=C1N=C(NCF)C1O
0, 10, 11

C/C=C(/N)NC=O < NC1=CCNC1O < C=CC(=N)C(N)O < C=CC(N)(N)C=O < C=C[C@@]1(N)N[C@H]1O < C=C[C-](N)/[NH+]=C\O
0, 8, 17, 19, 35, 49